Calculated reaction energies (gas phase, no zero-point energy; products apart; from a machine-learned potential)

**O=NC(=O)C(O)=S**
1. [O-]c1no[s+]c1O; energy change -3.7 ± 0.5 kcal/mol
2. O=C=C(O)SN=O; energy change 11.1 ± 0.5 kcal/mol
3. O=[N+]1SC([O-])=C1O; energy change -1.8 ± 0.6 kcal/mol
4. O=C=NO.O=C=S; energy change -32.1 ± 0.5 kcal/mol
5. O=NC(=O)C(=O)S; energy change -1.7 ± 2.1 kcal/mol
6. O=C1N2OC1(O)S2; energy change 31.3 ± 0.5 kcal/mol